Computed reactions, easiest found (gas phase, electronic energies; reactants and products apart; closed-shell steps only; machine-learned potential)

Start: CCC#CC#N.CN1O[SiH]1N

| product | barrier (kcal/mol) | reaction energy (kcal/mol) |
|---|---|---|
| CCC=C=C=N[Si]1(N)ON1C | 35 ± 1 | -22 ± 1 |
| CCC(=C=C=N)N[SiH]1ON1C | 58 ± 1 | 3 ± 1 |

Start: C[C@]1(O)N[C@H](N)CO1

| product | barrier (kcal/mol) | reaction energy (kcal/mol) |
|---|---|---|
| CC(=O)OCC(N)N | 37 ± 1 | -7 ± 1 |
| CC(=O)NC(N)CO | 43 ± 1 | -10 ± 1 |
| CC1=NC(N)CO1.O | 44 ± 1 | 4 ± 1 |
| CC1(O)N=CCO1.N | 52 ± 1 | 12 ± 1 |
| CC(N)(O)OCC=N | 59 ± 1 | 10 ± 1 |

Start: C=C1ON(C)C1O

| product | barrier (kcal/mol) | reaction energy (kcal/mol) |
|---|---|---|
| C/N=C/O.C=C=O | 26 ± 2 | -35 ± 1 |

Start: CC(C)(CCN)C(N)N

| product | barrier (kcal/mol) | reaction energy (kcal/mol) |
|---|---|---|
| CC(C)(C=N)CCN.N | 57 ± 1 | 11 ± 1 |
| C=CC(C)(C)C(N)N.N | 71 ± 1 | 12 ± 1 |
| C=N.CC(C)(C)C(N)N | 105 ± 1 | 19 ± 1 |
| C=C(C)C(N)N.CCN | 110 ± 1 | 21 ± 1 |